Loss of ethylene, calculated reaction energy (gas phase, no zero-point energy; products apart; closed-shell steps only; from a machine-learned potential, ±0.6 kcal/mol)

(reaction energy; kcal/mol)
C#C[C@@](C)(CC)[C@@H](C)[C@@H](C)F>>C=C.C=C=C(C)[C@@H](C)[C@@H](C)F  +22
CCOC1=C(C=O)NC1=O>>C=C.O=CC1NC(=O)C1=O  0
CCC1(C)N=CNN1>>C=C.CC1=NCNN1  +28
CCOC(S)C(=S)OC>>C=C.COC(=S)C(O)S  +17
C#CN(CC)OC(=C)C>>C=C.C=C=NOC(=C)C  +8
CCC(C)=C=C(Br)CO>>C=C.CC#CC(Br)CO  +26
CCN(OC)C(=O)CCF>>C=C.CO/N=C(/O)CCF  +30
C=C(S)NCC>>C=C.CC(=N)S  +15
O=[N+]([O-])[C@@H]1CC[C@H]1C1CCC1>>C=C.[O-][N+]1=CC(C2CCC2)O1  +45
CCC(=C=C=C=O)CC>>C=C.CCC#CC=C=O  +21
CCO[SiH](O)S>>C=C.O[SiH](O)S  +15
C=CC(=N)NC(=O)C(=O)Br>>C=C.N=C=NC(=O)C(=O)Br  +36